Lowest calculated barriers found (gas phase, no zero-point energy; relative to separate molecules; ±0.04 eV)

C/C(Br)=C1/NP1.C=C1CCC1=S

| product | reaction energy (eV) | barrier (eV) | kind |
|---|---|---|---|
| C[C@@](Br)(C1=NP1)[C@@]1(C)CCC1=S | -1.50 | 0.97 | addition |